Computed reactions, easiest found (gas phase, no zero-point energy; products apart; closed-shell steps only; ±0.03 eV)

**C/N=C/SCOO**
  C=O.CN(O)C=S   activation energy 1.85 eV   ΔE -0.76 eV
  C/N=C/SC[OH+][O-]   activation energy 2.42 eV   ΔE 1.72 eV

---

**CS[C@]1(CF)C(=O)[C@@H]1C**
  C/C=C(/CF)SC.[C-]#[O+]   activation energy 1.24 eV   ΔE -0.81 eV
  C/C=C(/CF)C(=O)SC   activation energy 1.92 eV   ΔE -1.32 eV

---

**FCO/C=N\C=S**
  O=C/N=C\SCF   activation energy 2.27 eV   ΔE -0.36 eV
  CF.O=CN=C=S   activation energy 2.98 eV   ΔE -0.23 eV

---

**O=C(F)C1=CCOC1=O**
  O=C=C(CC=O)C(=O)F   activation energy 1.94 eV   ΔE 0.60 eV
  O=C=C(/C=C\O)C(=O)F   activation energy 3.12 eV   ΔE 0.87 eV
  O=C(F)c1ccoc1O   activation energy 4.59 eV   ΔE -0.02 eV